Calculated relative energies of isomers, kcal/mol (gas phase, electronic energies; best shapes found; from a machine-learned potential)

COC(=O)B(C)OC(F)(F)F < COC(=O)BCOC(F)(F)F < COC1OB1COC(F)(F)F < C[O+](/[BH-]=C\OC(F)(F)F)C=O < CO/C(O)=B\COC(F)(F)F
0.0, 50.7 ± 0.8, 52.3 ± 0.8, 81.7 ± 0.8, 105.7 ± 0.8

BCB(O)O < CB(O)BO < CBB(O)O
0.0, 8.2 ± 0.3, 11.1 ± 0.3

C/C=C/C(C)(C)CC#N < CC[C@H]1[C@H](C#N)C1(C)C < C/C=C/C(C)(C)C=C=N
0.0, 5.0 ± 0.6, 27.9 ± 0.6

C=C1OP(C)C/C1=C\C < CC1CC2=C1CP(C)O2 < C=PC[C@H]1C(=O)C[C@@H]1C < C=C1[C-](/[O+]=P\C)CC1C
0.0, 19.5 ± 0.6, 28.2 ± 0.6, 55.9 ± 2.1

N#CCBCCCl < C=C=NBCCCl < N=C=CBCCCl
0.0, 0.8 ± 0.5, 14.2 ± 0.5

CC1=NOC2(C=CC=CC2)O1 < CC(N=O)Oc1ccccc1 < C/C=N/OC1C=CC=CC1=O < C[C@H]1OC2=C[C@@H]3C=C[C@H]2N1O3 < CC(N=O)OC1=CC=C=CC1
0.0, 5.9 ± 0.8, 13.3 ± 0.8, 56.2 ± 0.8, 81.4 ± 0.8

C=C1S[C@H](C)[C@H]1CC(C)C < C=C(/C=C/C(C)C)SCC < CCSC1=CC(C(C)C)C1 < C/C=[S+]/[C-](C)/C=C/C(C)C
0.0, 3.7 ± 0.7, 10.7 ± 0.7, 32.6 ± 0.7

CCOCNC(C)=O < CC1(O)CCOCN1 < CC(=O)CCOCN < C=NC(C)(O)CCO < C=CC(C)(O)NCO
0.0, 5.8 ± 0.6, 12.7 ± 0.6, 18.1 ± 0.6, 18.8 ± 0.6

CC(C)(N)N(C=O)OBO < CC(C)(N)N1OBOC1O < CC(C)(N)NOBOC=O < CC(C)(N)/[N+](=C/O)OB[O-]
0.0, 1.6 ± 0.7, 5.8 ± 0.7, 29.1 ± 0.7

CO/C(=C/C=N\O)O[SiH3] < CO[C@H]1C[C@@H](N=O)[SiH2]O1 < COC(=O)C/C([SiH3])=N/O < COC1(O)CC([SiH3])=NO1 < COC(=O)CC([SiH3])N=O < COC(=O)CC1[SiH2][NH+]1[O-] < COC(=O)CC([SiH2-])[NH+]=O < CO/C([O-])=C/C([SiH3])[NH+]=O
0.0, 0.7 ± 0.6, 2.0 ± 0.6, 9.0 ± 0.6, 18.1 ± 0.6, 39.1 ± 0.6, 44.8 ± 2.1, 50.6 ± 0.6